Computed reactions and their energies (gas phase, no zero-point energy; reactants and products apart; closed-shell steps only; ±0.6 kcal/mol)

C=COOF.N=C(Cl)C=O

| product | reaction energy (kcal/mol) | kind |
|---|---|---|
| FOOC1CNC(Cl)=CO1 | -23.3 | [4+2] cycloaddition |
| FOOC1COC=C(Cl)N1 | -21.2 | [4+2] cycloaddition |

CC(F)C#CCCO

| product | reaction energy (kcal/mol) | kind |
|---|---|---|
| C=C=CC(C)F.C=O | +19.8 | loss of formaldehyde |
| CC=C=C(F)CCO | +3.0 | [1,3] shift of a group |
| C=CC#CCCO.F | +11.5 | loss of hydrogen fluoride |
| C=CC#CC(C)F.O | +11.7 | loss of water |
| CC=C=C=CCO.F | +21.0 | loss of hydrogen fluoride |
| CC(F)/C=C1\CCO1 | -7.4 |  |
| C=O.CC#CC(C)F | +18.9 | loss of formaldehyde |

BOC(=O)[C@H]1[C@H]2[C@@H]1N(N)[C@@H]2O

| product | reaction energy (kcal/mol) | kind |
|---|---|---|
| BO/C(O)=C/C1=CN(N)C1O | +7.5 |  |

C1N=N[C@H]2O[C@@H]12.CCSC(F)=S

| product | reaction energy (kcal/mol) | kind |
|---|---|---|
| CCS[C@H](F)SN1N=C[C@@H]2O[C@@H]21 | -4.4 | addition |
| CCS[C@@](F)(S)N1C[C@@H]2OC2=N1 | +40.3 | addition |